Computed activation energies (electronic energies, gas phase; closed-shell steps only)

Start: BCO/C=C/C1(C)CN1
* BCO/C=C/C(C)C=N, barrier 223 ± 9 kJ/mol
* BCOC/C=C(/C)C=N, barrier 244 ± 9 kJ/mol
* BCO/C=C/C(=C)CN, barrier 264 ± 3 kJ/mol
* BCOC=C=C(C)CN, barrier 280 ± 3 kJ/mol
* BCO/C=C/C(C)=N/C, barrier 281 ± 3 kJ/mol

* * *

Start: CC(=N)[C@@H](C)C[C@@](C)(N)C=O
* C[C@H]1C[C@](C)(C=O)N[C@]1(C)N, barrier 277 ± 3 kJ/mol
* CC(=N)C(C)/C=C(\C)C=O.N, barrier 287 ± 3 kJ/mol
* C=C(C=O)CC(C)C(C)=N.N, barrier 299 ± 3 kJ/mol
* C/C(=N/C=O)[C@@H](C)C[C@@H](C)N, barrier 384 ± 4 kJ/mol
* CC#N.CCCC(C)(N)C=O, barrier 423 ± 3 kJ/mol

* * *

Start: O=C1NC[C@@H]2C[C@]12Cl
* OC1=NC[C@@H]2C[C@]12Cl, barrier 220 ± 2 kJ/mol
* C=C1C(=O)NCC1Cl, barrier 229 ± 9 kJ/mol
* O[C@]12NC[C@@H]3[C@H]1[C@@]32Cl, barrier 403 ± 2 kJ/mol
* O=C=NC[C@@H]1C[C@H]1Cl, barrier 421 ± 2 kJ/mol

* * *

Start: S[C@@]1(CBr)[C@H]2CN[C@]21S
* C=C(S)[C@H]1CN[C@]1(S)Br, barrier 131 ± 3 kJ/mol
* S=C1NCCC1(S)CBr, barrier 209 ± 3 kJ/mol
* [S-][C@@]12[NH2+]C[C@@H]1[C@@]2(S)CBr, barrier 214 ± 3 kJ/mol

* * *

Start: CC[C@@]1(N)[C@@H](C)N1N
* C/C=C(\N)C(C)NN, barrier 239 ± 2 kJ/mol
* CCC1([NH3+])[C-](C)N1N, barrier 283 ± 3 kJ/mol

* * *

Start: CSN(C(C)N)C(C)(C)[SiH3]
* C=S.CC(N)NC(C)(C)[SiH3], barrier 217 ± 3 kJ/mol
* CS[NH+](C(C)N)C(C)(C)[SiH2-], barrier 244 ± 3 kJ/mol
* C=CN(SC)C(C)(C)[SiH3].N, barrier 298 ± 3 kJ/mol
* CSN1C(N)C[SiH2]C1(C)C.[H][H], barrier 345 ± 3 kJ/mol